Computed reactions and their energies (gas phase, no zero-point energy; products apart; closed-shell steps only)

Start: C[C@@H]1N[C@H](C)[C@]2(C)CN[C@]12C
  C=N.CC1=C(C)[C@@H](C)N[C@H]1C   ΔE +0.77 ± 0.03 eV

Start: C=C(C)[Si](C)(CC)C(=C)OC
  C=C(OC)[Si@@]1(C)CCC[C@@H]1C   ΔE -0.57 ± 0.03 eV

Start: C=C[C@@]1(S)C(=O)C(=O)[C@@]1(F)Cl
  C=CC(=S)C(F)(Cl)C(=O)C=O   ΔE -0.08 ± 0.03 eV
  C=C.O=C1C(=O)C(F)(Cl)C1=S   ΔE +1.40 ± 0.09 eV